Lowest calculated barriers found (gas phase, no zero-point energy; products apart; machine-learned potential)

reaction, reaction energy, barrier (kcal/mol)
O=C(Cl)SC1=CC1 -> C#CCOC(=S)Cl | 2 ± 1 | 52 ± 1
O=C(Cl)SC1=CC1 -> C=C=CSC(=O)Cl | -19 ± 1 | 57 ± 2
O=C(Cl)SC1=CC1 -> S=C(Cl)OC1=CC1 | 24 ± 1 | 59 ± 1
O=C(Cl)SC1=CC1 -> O=CCl.S=C1C=C1 | 19 ± 1 | 62 ± 1